Easiest computed reactions found for COCP(C)C, by partner (electronic energies, gas phase; reactants and products apart; closed-shell steps only)

barrier and reaction energy in kcal/mol
trimethylphosphine → CCP(C)C.CP(C)CO   95.4 ± 0.7   -7.9 ± 0.7
phosphaethene → COPCCP(C)C   51.3 ± 2.1   -43.6 ± 0.6
methanethiol → CP(C)CO.CSC   69.4 ± 0.6   -8.4 ± 0.6
methylborane → CBCOCP(C)C.[H][H]   25.4 ± 0.6   2.7 ± 0.6
phosphine → CO.CP(C)CP   72.2 ± 2.1   -11.8 ± 0.5
formic acid → COCP(C)CC=O.O   81.5 ± 0.6   10.5 ± 0.6